Isomers by computed energy, kcal/mol (electronic energies, gas phase; best shapes found; from a machine-learned potential)

| isomer | energy |
|---|---|
| CCC(Br)/C(S)=C\F | 0.0 |
| CCC(Br)C(=S)CF | 0.1 ± 0.6 |
| CC/C=C(/CF)SBr | 1.1 ± 0.6 |
| CC/C(Br)=C(\S)CF | 1.1 ± 0.6 |

| isomer | energy |
|---|---|
| C=CC(/C=C/C(C)N)=C\F | 0.0 |
| C[C@H](N)/C=C/C1=CC[C@@H]1F | 5.4 ± 0.7 |
| C[C@H](N)/C=C/C1=CC[C@H]1F | 5.7 ± 0.7 |

| isomer | energy |
|---|---|
| CO/C(C)=C/C(O)=S | 0.0 |
| CO/C(C)=C\C(O)=S | 4.8 ± 0.6 |
| COC(C)=C=C(O)S | 33.2 ± 0.6 |

| isomer | energy |
|---|---|
| [OH+]=CC1CCC1 | 0.0 |
| C[CH+]C/C=C\O | 11.5 ± 0.2 |
| [OH2+]C=C1CCC1 | 20.4 ± 0.2 |
| [OH2+][C@@H]1[C@@H]2CC[C@H]12 | 23.4 ± 0.2 |

| isomer | energy |
|---|---|
| C=CC1CON=C1C | 0.0 |
| CC1=NO[C@H]2[C@H](C)[C@@H]12 | 4.2 ± 0.6 |
| CC1=CONC(C)=C1 | 7.9 ± 0.6 |
| C=C1NO[C@H]2[C@H](C)[C@@H]12 | 23.3 ± 0.6 |
| CC1=CC1/C(C)=N\O | 35.7 ± 0.6 |
| C/C(N=O)=C1/CC1C | 37.2 ± 0.6 |
| C[C@H]1C=C1[C@@H](C)N=O | 58.2 ± 0.6 |

| isomer | energy |
|---|---|
| CC1=CC[C@H](O)[C@H](C(C)C)O1 | 0.0 |
| C/C=C1\C[C@@H]([C@@H](O)C(C)C)O1 | 23.0 ± 0.4 |
| CC#CC[C@H](O)[C@@H](O)C(C)C | 27.2 ± 0.4 |

| isomer | energy |
|---|---|
| CCC1=C(C)CC(C=O)N1 | 0.0 |
| CCC1=N[C@H]2CO[C@]1(C)C2 | 1.8 ± 0.7 |
| CCC(=N)C1(C)CC=CO1 | 6.9 ± 0.7 |
| CCC(=N)/C(C)=C\CC=O | 10.5 ± 0.7 |
| C=C(C)/C(CC)=[NH+]\C=C/[O-] | 26.3 ± 0.7 |
| C=C(C)/C(CC)=[NH+]/C=C/[O-] | 26.9 ± 0.7 |
| C=C(C)/C(CC)=[NH+]\C=C\[O-] | 33.1 ± 0.7 |
| CC[C@]12N[C@H](C=C1C)[C@@H]2O | 34.4 ± 0.7 |

| isomer | energy |
|---|---|
| NCC(=O)CC(=O)[O-] | 0.0 |
| N/C=C(\[O-])CC(=O)O | 17.0 ± 0.6 |
| C=C([O-])OC(=O)CN | 20.7 ± 0.6 |
| O=C1CNC([O-])(O)C1 | 26.0 ± 0.6 |

| isomer | energy |
|---|---|
| CC(=N)[C@H]1C[C@H](O)S[C@H]1Br | 0.0 |
| C=C(N)[C@H]1C[C@H](O)S[C@H]1Br | 3.6 ± 0.7 |
| C=C(N)[C@@H](C)[C@H](Br)SC=O | 7.5 ± 0.7 |
| C=C(N)[C@@H](CC=O)[C@@H](S)Br | 16.9 ± 0.7 |

| isomer | energy |
|---|---|
| C=NCOC(=O)C(=N)F | 0.0 |
| O=C1ON2CCNC12F | 24.4 ± 0.6 |
| N[C@]1(F)C(=O)ON2C[C@@H]21 | 28.1 ± 0.6 |
| N=C(F)C(=O)ON1CC1 | 43.7 ± 0.6 |